Isomers, calculated energies in kJ/mol (gas phase, electronic energies; best shapes found; ±3 kJ/mol)

CSC/C(=C/O)C(=O)O < CSCC(C=O)C(=O)O < CSCC(C=O)=C(O)O
0, 21, 57